Lowest calculated barriers found (electronic energies, gas phase; closed-shell steps only; from a machine-learned potential)

From C=C[C@@H]1C[C@@H]1c1ccc(Cl)cc1

| product | reaction energy (kcal/mol) | barrier (kcal/mol) |
|---|---|---|
| ClC1=C[C@@H]2C3=C[C@H]1C[C@H]2[C@@H]1C[C@H]31 | 33.4 ± 0.9 | 57.3 ± 0.9 |
| C=C=CC/C=C1/C=CC(Cl)=CC1 | 35.7 ± 0.8 | 60.6 ± 0.8 |
| C=CC(=C)Cc1ccc(Cl)cc1 | -9.2 ± 0.8 | 67.6 ± 2.2 |

* * *

From CP(C)[C@@H]1C[C@H]1Cc1ccccc1

| product | reaction energy (kcal/mol) | barrier (kcal/mol) |
|---|---|---|
| C/C(=C/P(C)C)Cc1ccccc1 | -7.5 ± 0.9 | 71.5 ± 2.2 |
| CP(C)/C=C/CCc1ccccc1 | -4.4 ± 0.9 | 72.8 ± 2.2 |